Calculated reactions, lowest barriers found (gas phase, electronic energies; relative to separate molecules; products apart, ions in contact; closed-shell steps only)

reaction, barrier, reaction energy (eV)
C[S+]1[BH2-]C1/C(Br)=C\O >> C[SH+][BH2-]/C=C(\Br)C=O  1.19 ± 0.02  -0.05 ± 0.02
C[S+]1[BH2-]C1/C(Br)=C\O >> C=[S+][BH2-]/C=C(/Br)CO  1.55 ± 0.02  0.70 ± 0.03
CC/C=N/CN.S=C1COC1=S >> CC/C=N/CNC(=S)C(=S)CO  1.07 ± 0.04  -1.68 ± 0.04
CC/C=N/CN.S=C1COC1=S >> CC/C(=N/CN)SC1=C(S)CO1  1.42 ± 0.04  -0.39 ± 0.04
COC[S+]=C=NCBr >> C=[O+]CS/C=N/CBr  1.33 ± 0.02  0.86 ± 0.02
COC[S+]=C=NCBr >> CO/C=[S+]/C=N/CBr  2.37 ± 0.03  -0.01 ± 0.02
COC[S+]=C=NCBr >> C=O.C[S+]=C=NCBr  2.49 ± 0.03  0.04 ± 0.02
COC[S+]=C=NCBr >> C=O.CN(C#[S+])CBr  2.65 ± 0.03  -0.01 ± 0.02
O[C@H](F)[C@]12C[C@]1(O)N2 >> C=C(C(=N)O)C(O)F  1.18 ± 0.03  -2.49 ± 0.02
O[C@H](F)[C@]12C[C@]1(O)N2 >> O=C1C[C-](C(O)F)[NH2+]1  1.83 ± 0.03  0.06 ± 0.03
C[C@]1(F)O[C@H]1O.N1=C(C2=NN2)N1 >> C[C@]1(F)O[C@H]1OC1(C2=NN2)NN1  1.64 ± 0.04  -1.33 ± 0.04
C1=C2CCOC12.CCPC(C)=O >> CCP[C@](C)(O)[C@H]1C2=CCO[C@@H]21  2.73 ± 0.04  -0.40 ± 0.04
COC=C=C(C)CN >> C#CC(C)CN.C=O  2.35 ± 0.03  0.57 ± 0.02
COC=C=C(C)CN >> COC1C=C(C)CN1  3.32 ± 0.03  -1.18 ± 0.02
C=NC=C=C(O)C#N >> C#[N+][CH-]/C=C(\O)C#N  1.95 ± 0.02  0.11 ± 0.02
C=NC=C=C(O)C#N >> C=NC#CC(=O)C=N  3.09 ± 0.02  0.28 ± 0.02
C=NC=C=C(O)C#N >> C#N.C=C=C(O)C#N  3.49 ± 0.03  0.08 ± 0.02
CC[C@H](C)O[C@@H]1CO1 >> CCC(C)OCC=O  2.37 ± 0.01  -0.65 ± 0.01
CC[C@H](C)O[C@@H]1CO1 >> CCC(C)OC(C)=O  2.65 ± 0.09  -2.00 ± 0.01
C=C(S)/C=C(\C)CC(=C)O >> C=C(C)CC(=C)S.C=C=O  2.02 ± 0.03  0.74 ± 0.03
C=C(S)/C=C(\C)CC(=C)O >> C[C@]12C=C(S)CC[C@]1(O)C2  2.29 ± 0.03  1.10 ± 0.03
C=C(S)/C=C(\C)CC(=C)O >> C=C(S)/C=C(\C)CC(C)=O  2.55 ± 0.03  -0.48 ± 0.03
C=C(S)/C=C(\C)CC(=C)O >> C=C(S)C=C(C)C.C=C=O  3.95 ± 0.03  0.69 ± 0.03
CCC(C)(Cl)P(C)CCN >> CCC(C)=P(C)(Cl)CCN  1.56 ± 0.03  0.31 ± 0.03
CCC(C)(Cl)P(C)CCN >> C=C(CC)P(C)CC[NH3+].[Cl-]  2.39 ± 0.03  0.32 ± 0.03
CCC(C)(Cl)P(C)CCN >> C=CP(C)C(C)(Cl)CC.N  2.65 ± 0.03  0.58 ± 0.03
CCC(C)(Cl)P(C)CCN >> CCNP(C)C(C)(Cl)CC  4.84 ± 0.03  -0.24 ± 0.03
CN1C=CCCN1 >> C=C/C=N/C.C=N  1.82 ± 0.03  0.57 ± 0.02
CN1C=CCCN1 >> C[NH+]1C=C[CH-]CN1  2.60 ± 0.02  2.14 ± 0.02
CN1C=CCCN1 >> C=CCN(C)N=C  3.12 ± 0.02  0.68 ± 0.02
CN1C=CCCN1 >> C=N/C=C\CCN  3.16 ± 0.02  -0.28 ± 0.02
CN1C=CCCN1 >> C=C/C=C\N(C)N  3.34 ± 0.02  0.69 ± 0.02